Calculated reaction path (gas phase, no zero-point energy; ±3 kJ/mol)

CCN1C=C(Cl)CC1C → C=C.C[C@@H]1C[C@H](Cl)C=N1 (loss of ethylene)

Start (Å)
C -1.1 0.6 2.0
C 0.4 0.6 1.7
N 0.7 0.4 0.2
C 0.2 1.5 -0.6
C -0.5 1.0 -1.6
Cl -1.1 2.0 -2.9
C -0.7 -0.5 -1.6
C 0.3 -0.9 -0.4
C 1.5 -1.6 -0.9
H -1.6 -0.3 1.7
H -1.2 0.7 3.1
H -1.6 1.5 1.5
H 0.8 -0.3 2.2
H 0.9 1.5 2.0
H 0.4 2.5 -0.4
H -0.3 -1.0 -2.5
H -1.7 -0.8 -1.4
H -0.3 -1.5 0.3
H 1.2 -2.5 -1.3
H 2.2 -1.8 -0.0
H 2.0 -1.0 -1.6

Saddle point (Å), 235 kJ/mol above the start
C -1.4 0.7 1.6
C -0.1 0.5 2.0
N 1.1 0.4 0.3
C 0.6 1.4 -0.4
C -0.6 1.0 -1.0
Cl -1.4 2.1 -2.1
C -0.6 -0.5 -1.3
C 0.6 -0.9 -0.3
C 1.7 -1.6 -1.0
H -2.1 -0.1 1.6
H -1.9 1.7 1.8
H -1.3 1.0 0.3
H 0.3 -0.4 2.3
H 0.5 1.4 2.4
H 0.9 2.4 -0.2
H -0.4 -0.7 -2.3
H -1.5 -0.9 -1.0
H 0.2 -1.5 0.5
H 1.3 -2.6 -1.4
H 2.5 -1.9 -0.3
H 2.1 -1.0 -1.8

Product (Å), +51 kJ/mol from the start
C -1.8 0.6 2.4
C -0.5 0.5 2.7
N 1.5 0.4 -0.2
C 0.7 1.4 -0.5
C -0.6 1.0 -1.0
Cl -1.1 2.1 -2.4
C -0.4 -0.4 -1.4
C 0.8 -0.8 -0.6
C 1.8 -1.8 -1.3
H -2.4 -0.2 2.2
H -2.3 1.6 2.3
H -1.4 1.2 -0.3
H -0.1 -0.5 2.8
H 0.1 1.4 2.9
H 1.0 2.4 -0.3
H -0.1 -0.5 -2.5
H -1.3 -1.0 -1.3
H 0.5 -1.3 0.4
H 1.3 -2.7 -1.6
H 2.6 -2.0 -0.6
H 2.2 -1.3 -2.2

Changing bonds at start, saddle and product (Å; atoms numbered as listed): C1–H12 1.09, 1.34, 2.77; C2–N3 1.46, 2.13, 3.52; C5–H12 3.38, 1.43, 1.09


CCC1=NCCN=N1 → C=N/N=C(/CC)N=C (ring opening)

Start (Å)
C 1.5 1.0 1.6
C 0.5 1.6 0.7
C -0.1 0.6 -0.2
N -1.3 0.3 -0.3
C -1.6 -0.8 -1.2
C -0.5 -1.8 -1.1
N 0.7 -1.2 -1.5
N 0.9 -0.0 -1.1
H 1.0 0.3 2.3
H 1.9 1.8 2.3
H 2.3 0.6 1.1
H -0.4 2.1 1.2
H 0.9 2.4 0.0
H -1.8 -0.5 -2.2
H -2.6 -1.3 -0.8
H -0.7 -2.7 -1.8
H -0.4 -2.2 -0.1

Saddle point (Å), 151 kJ/mol above the start
C 1.5 1.1 1.7
C 0.5 1.6 0.7
C 0.0 0.5 -0.2
N -1.2 0.5 -0.8
C -1.8 -0.6 -1.2
C -0.3 -2.0 -1.3
N 0.7 -1.2 -1.6
N 1.0 -0.3 -0.8
H 1.2 0.3 2.3
H 1.8 1.9 2.3
H 2.4 0.7 1.2
H -0.4 1.9 1.2
H 0.8 2.4 0.1
H -2.4 -0.5 -2.1
H -2.2 -1.3 -0.5
H -0.6 -2.8 -2.1
H -0.5 -2.2 -0.3

Product (Å), +47 kJ/mol from the start
C 1.4 1.1 1.6
C 0.3 1.5 0.7
C -0.1 0.5 -0.3
N -1.0 0.9 -1.3
C -2.1 0.3 -1.4
C 0.5 -2.7 -1.1
N 0.1 -1.5 -1.3
N 0.5 -0.7 -0.3
H 1.1 0.2 2.2
H 1.6 1.9 2.3
H 2.3 0.8 1.1
H -0.6 1.8 1.3
H 0.6 2.4 0.2
H -2.8 0.7 -2.1
H -2.4 -0.5 -0.7
H 0.2 -3.5 -1.9
H 1.1 -3.0 -0.2

Bond lengths, start to saddle to product (Å; atoms in order): C5–C6 1.51, 2.08, 4.03